[R]C(N)C(=O)O ([1,3] hydrogen shift): computed barriers for 25 substituents R (electronic energies, gas phase; closed-shell steps only; lowest routes found; ±0.6 kcal/mol)

R = phenyl: NC(C(=O)O)c1ccccc1 → NC(=C(O)O)c1ccccc1

barrier, reaction energy (kcal/mol)
R = acetamido, 38.2, 16.3
R = silyl, 68.3, 17.5
R = cyano, 68.3, 11.6
R = trimethylsilyl, 69.2, 19.2
R = dimethylphosphino, 70.6, 19.2
R = ethynyl, 70.6, 13.1
R = difluoromethyl, 72.7, 16.8
R = chloromethyl, 74.1, 18.9
R = methylthio, 74.3, 20.3
R = phenyl, 75.3, 17.0
R = trifluoromethoxy, 75.5, 22.7
R = mercapto, 76.6, 19.9
R = bromo, 76.7, 22.7
R = allyl, 77.9, 20.7
R = chloro, 78.0, 23.3
R = cyclopropyl, 78.2, 21.1
R = hydroxymethyl, 78.5, 21.9
R = methyl, 78.7, 21.3
R = ethyl, 78.9, 20.8
R = propargyl, 79.3, 20.1
R = tert-butyl, 79.9, 23.5
R = 2-oxopropyl, 80.0, 20.6
R = fluoro, 80.3, 27.7
R = 2-hydroxyethyl, 82.3, 24.0
R = dimethylamino, 82.4, 18.9